Loss of ketene, calculated barrier and reaction energy (gas phase, no zero-point energy; products apart; closed-shell steps only; machine-learned potential, ±2 kJ/mol)

(barrier, reaction energy; kJ/mol)
- C=C(O)OC(=S)S → C=C=O.O=C(S)S: 86, +12
- CC(=O)OC#CCCl → C=C=O.O=C=CCCl: 176, +6
- CCCC(C)(C=S)C(C)=O → C=C=O.CCC/C(C)=C/S: 214, +109
- CC(=O)CC#CS → C=C=CS.C=C=O: 290, +119
- CC(=O)NC#CCCCl → C=C=O.N=C=CCCCl: 292, +107
- C=CCCC#CCC(C)=O → C=C=CCCC=C.C=C=O: 297, +124
- CC(=O)N(C)SN → C=C=O.CNSN: 309, +173
- C#CC#CCNC(C)=O → C#CC#CCN.C=C=O: 316, +168
- CC[SiH](C)NCC=O → C=C=O.CC[SiH](C)N: 356, +56
- CC#CC#CCC(C)=O → C=C=O.CC#CC#CC: 372, +108
- CC(=O)CC#CCB(O)O → C=C=O.CC#CCB(O)O: 379, +107
- COCC#CCCC(C)=O → C=C=O.CCC#CCOC: 388, +118